Isomers, calculated energies in kcal/mol (electronic energies, gas phase; best shapes found; ±0.6 kcal/mol)

| isomer | energy |
|---|---|
| CC(C)BC(C)O[SiH3] | 0 |
| CC(O)BC(C)(C)[SiH3] | 21 |
| CC1[BH2-]C(C)(C)[SiH2][OH+]1 | 21 |

| isomer | energy |
|---|---|
| CC1=CC(N)OC1(C)C | 0 |
| CC(C=C=N)C(C)(C)O | 21 |
| CC(C#CN)C(C)(C)O | 31 |